Isomers by computed energy, kcal/mol (gas phase, no zero-point energy; best shapes found; machine-learned potential, ±0.6 kcal/mol)

| isomer | energy |
|---|---|
| COC1(OC)CCNC(=O)C1 | 0 |
| COC1(OC)CCN=C(O)C1 | 10 |
| COC(C)(CCN=C=O)OC | 14 |
| COC1(OC)C=C(O)NCC1 | 23 |
| C=NC(=O)CC(C)(OC)OC | 31 |
| COC(CC=N)(CC=O)OC | 36 |
| COC1(OC)CC(=O)C1CN | 40 |

| isomer | energy |
|---|---|
| COC(O)C(=O)S | 0 |
| COC(O)C(O)=S | 2 |
| CO/C(O)=C(\O)S | 17 |
| CO[C@H]1O[C@@]1(O)S | 27 |

| isomer | energy |
|---|---|
| CCC#CC(=N)C(=O)CC | 0 |
| CC=C=C=C(N)C(=O)CC | 3 |
| CC=C=C1C(=N)C1(O)CC | 42 |

| isomer | energy |
|---|---|
| C=CC#CCN=O | 0 |
| O=N/C=C1/[C@@H]2C[C@H]12 | 12 |
| C=C1C=C1CN=O | 23 |
| O/N=C/C1=C2CC12 | 24 |
| O=NCC1=CC=C1 | 31 |
| O=NCC1=C2CC12 | 42 |
| ON1C[C@]12C1=C[C@@H]12 | 58 |

| isomer | energy |
|---|---|
| COC[C@H]1C=N[C@@H](N)[C@H]1C | 0 |
| COCC(C=N)C/C=C\N | 14 |
| COCC(C=N)C/C=C/N | 15 |
| C=CC(N)N/C=C/COC | 23 |

| isomer | energy |
|---|---|
| COC1=CSCC1(N)O | 0 |
| COC1=C(N)CSC1O | 2 |
| CO/C(C=O)=C(\N)CS | 7 |
| CO/C(=C\O)C1(N)CS1 | 19 |
| CO/C(=C/O)C1(N)CS1 | 20 |